COCN=C=S with 6 partners: lowest calculated barriers found (gas phase, electronic energies; reactants and products apart; closed-shell steps only; ±0.6 kcal/mol)

| partner | products | barrier (kcal/mol) | reaction energy (kcal/mol) |
|---|---|---|---|
| 2-methoxybutadiene | C=CC(COC)(OC)C(=S)N=C | 67.2 | +7.3 |
| formic acid | COC/N=C(/S)OC=O | 28.3 | +7.3 |
| vinyl alcohol | COC/N=C(/S)CC=O | 24.4 | -9.9 |
| ozone | COC/N=C1\OOOS1 | 13.8 | -25.1 |
| methylenetrimethylphosphorane | C=P(C)(C)CCN=C=S.CO | 49.7 | -4.4 |
| water | COC/N=C(\O)S | 46.3 | -4.3 |